[1,3] shift of a group: 5 computed examples (electronic energies, gas phase; closed-shell steps only; from a machine-learned potential)

reaction energy, barrier in kcal/mol
S/N=N/C1CC1>>SN1CCC=N1  -17.4 ± 0.4  43.2 ± 2.0
C#C[C@H]1C[C@H]1CF>>FCC1C=C=CC1  26.3 ± 2.1  69.3 ± 2.1
CC1C=C(Br)NC1>>C[C@H]1C[C@@H]1C(=N)Br  6.0 ± 0.5  69.9 ± 2.1
N#CCCN>>C=C=NCN  28.9 ± 0.3  70.2 ± 0.4
C#CCCC(N)N(C)C>>C=C=CCC(N)N(C)C  -1.4 ± 0.6  83.0 ± 2.1